Computed reactant, transition state and product (gas phase, electronic energies; machine-learned potential, ±0.8 kcal/mol)

[O-]/C(=C\c1ccccc1)CCl → O/C(=C/Cl)[CH-]c1ccccc1 ([1,3] hydrogen shift)

Reactant (Å):
C 1.0 0.2 -0.6
C 0.8 0.6 -1.9
O -0.3 0.8 -2.5
C 1.9 0.9 -2.8
C -0.0 -0.1 0.4
C 0.3 -0.6 1.7
C -0.6 -0.9 2.6
C -2.0 -0.8 2.4
C -2.4 -0.4 1.1
C -1.4 -0.0 0.1
Cl 3.6 0.7 -2.2
H 2.0 0.1 -0.3
H 1.9 0.2 -3.7
H 1.9 1.9 -3.1
H 1.4 -0.7 1.9
H -0.3 -1.2 3.6
H -2.7 -1.0 3.1
H -3.4 -0.3 0.8
H -1.7 0.3 -0.9

Transition state (Å), 48.3 kcal/mol above it:
C -0.1 0.3 -1.2
C 1.1 1.0 -1.6
O 2.2 1.3 -0.8
C 1.6 1.4 -2.9
C -0.4 -0.2 0.1
C -1.6 -0.8 0.3
C -2.0 -1.4 1.5
C -1.1 -1.3 2.6
C 0.1 -0.6 2.5
C 0.5 -0.1 1.2
Cl 1.0 0.5 -4.3
H -0.8 0.2 -2.0
H 2.6 1.5 -1.9
H 1.2 2.4 -3.1
H -2.3 -1.0 -0.5
H -2.9 -1.9 1.6
H -1.4 -1.7 3.6
H 0.8 -0.5 3.3
H 1.4 0.5 1.1

Product (Å), at +30.0 kcal/mol:
C -0.1 0.3 -1.2
C 1.0 1.1 -1.7
O 1.8 1.6 -0.8
C 1.3 1.4 -3.0
C -0.3 -0.2 0.1
C -1.5 -1.0 0.3
C -1.8 -1.5 1.5
C -1.0 -1.4 2.6
C 0.1 -0.6 2.4
C 0.5 -0.0 1.2
Cl 0.4 0.8 -4.3
H -0.8 0.0 -2.0
H 2.6 1.9 -1.2
H 1.9 2.3 -3.3
H -2.2 -1.1 -0.6
H -2.8 -2.1 1.6
H -1.3 -1.8 3.6
H 0.8 -0.4 3.3
H 1.4 0.6 1.1

Bond lengths, start to saddle to product (Å; atoms in order): C4-H13 1.09, 1.48, 2.26; O3-H13 2.55, 1.21, 0.96